Lowest calculated barriers found (gas phase, no zero-point energy; reactants and products apart; closed-shell steps only; ±0.02 eV)

reactant: C=C([C@H](O)CC)[C@@](C)(N)CC
product: CC[C@H]1O[C@]1(C)[C@@](C)(N)CC
barrier: 2.86 eV
reaction energy: 0.21 eV

reactant: C=C([C@H](O)CC)[C@@](C)(N)CC
product: C=CC(O)CC.CCC(C)=N
barrier: 4.38 eV
reaction energy: 0.69 eV

reactant: C#C/C=C(\O)NC
product: C=C=CC(=O)NC
barrier: 1.38 eV
reaction energy: -0.77 eV

reactant: C#C/C=C(\O)NC
product: C#CC/C(O)=N/C
barrier: 2.69 eV
reaction energy: 0.07 eV

reactant: C#C/C=C(\O)NC
product: C#C/C=C(\[OH2+])[N-]C
barrier: 2.84 eV
reaction energy: 2.57 eV

reactant: C#C/C=C(\O)NC
product: C=C=C/C(O)=N\C
barrier: 3.66 eV
reaction energy: -0.14 eV

reactant: BrC1CCNS1.CN1N=C1N
product: CN1N[C@]1(N)N1CC[C@H](Br)S1
barrier: 1.37 eV
reaction energy: -1.07 eV